Computed reactions, easiest found (gas phase, no zero-point energy; relative to separate molecules; products apart, ions in contact; closed-shell steps only)

reactant: C=C(C)COC(=O)/C=C/C1CO1
product: C=C1CO[C@](O)(/C=C/[C@@H]2CO2)C1
reaction energy: 41 ± 2 kJ/mol
barrier: 254 ± 2 kJ/mol

reactant: C=C(C)COC(=O)/C=C/C1CO1
product: C=C(C)COC(=O)/C=C/C(C)=O
reaction energy: -116 ± 2 kJ/mol
barrier: 265 ± 9 kJ/mol

reactant: C=C(C)COC(=O)/C=C/C1CO1
product: C=C(C)CO.O=C=C=CC1CO1
reaction energy: 232 ± 2 kJ/mol
barrier: 359 ± 2 kJ/mol

---

reactant: C=CC1=C(N(C)CC)C1
product: C/C=C1C=C\1N(C)CC
reaction energy: 16 ± 3 kJ/mol
barrier: 239 ± 3 kJ/mol

reactant: C=CC1=C(N(C)CC)C1
product: CCN(C)C12CC=C1C2
reaction energy: 193 ± 3 kJ/mol
barrier: 301 ± 3 kJ/mol

reactant: C=CC1=C(N(C)CC)C1
product: C/C=C1C=C/1N(C)CC
reaction energy: 18 ± 3 kJ/mol
barrier: 347 ± 3 kJ/mol

---

reactant: C#CCSC(=S)N=C
product: C=C=CSC(=S)N=C
reaction energy: -2 ± 2 kJ/mol
barrier: 114 ± 2 kJ/mol

reactant: C#CCSC(=S)N=C
product: C#CC=S.CN=C=S
reaction energy: 37 ± 2 kJ/mol
barrier: 178 ± 2 kJ/mol

reactant: C#CCSC(=S)N=C
product: C1=C2CSC(=NC1)S2
reaction energy: 91 ± 2 kJ/mol
barrier: 220 ± 3 kJ/mol

---

reactant: CC(=O)OCOC(=O)/C=C/C1CO1
product: C=O.CC(=O)OC(=O)/C=C/C1CO1
reaction energy: 107 ± 2 kJ/mol
barrier: 170 ± 2 kJ/mol

reactant: CC(=O)OCOC(=O)/C=C/C1CO1
product: CC(=O)/C=C/C(=O)OCOC(C)=O
reaction energy: -120 ± 2 kJ/mol
barrier: 265 ± 9 kJ/mol

reactant: CC(=O)OCOC(=O)/C=C/C1CO1
product: CC(=O)OCOC(=O)C=C=CCO
reaction energy: 7 ± 2 kJ/mol
barrier: 309 ± 2 kJ/mol

reactant: CC(=O)OCOC(=O)/C=C/C1CO1
product: C=C(O)OCOC(=O)/C=C/C1CO1
reaction energy: 101 ± 2 kJ/mol
barrier: 311 ± 2 kJ/mol

reactant: CC(=O)OCOC(=O)/C=C/C1CO1
product: COCOC(=O)/C=C/C1CO1.[C-]#[O+]
reaction energy: 110 ± 2 kJ/mol
barrier: 454 ± 2 kJ/mol

---

reactant: C=C1N=C(C)C1=O.N#CC12[C]NN1P2
product: CC1=N[C@]2(C[C@]23NN2P[C@]23C#N)C1=O
reaction energy: -213 ± 4 kJ/mol
barrier: 52 ± 4 kJ/mol

reactant: C=C1N=C(C)C1=O.N#CC12[C]NN1P2
product: C=C1[NH+]=C(C)C1=O.N#CC12[C]NN1[P-]2
reaction energy: 76 ± 10 kJ/mol
barrier: 109 ± 10 kJ/mol

---

reactant: COC(=O)/C=C/N(C)C
product: COC(O)=C=CN(C)C
reaction energy: 196 ± 3 kJ/mol
barrier: 304 ± 3 kJ/mol

reactant: COC(=O)/C=C/N(C)C
product: C=O.CN(C)CC=C=O
reaction energy: 192 ± 3 kJ/mol
barrier: 331 ± 3 kJ/mol

reactant: COC(=O)/C=C/N(C)C
product: C/C=C/N(C)C.O=C=O
reaction energy: -36 ± 3 kJ/mol
barrier: 345 ± 3 kJ/mol

reactant: COC(=O)/C=C/N(C)C
product: C=[N+](C)C/C=C(\[O-])OC
reaction energy: 197 ± 3 kJ/mol
barrier: 357 ± 3 kJ/mol

---

reactant: C=CC(=O)C(C)(S)CCS
product: C=C[C@]1(O)S[C@@]1(C)CCS
reaction energy: 31 ± 3 kJ/mol
barrier: 146 ± 3 kJ/mol

reactant: C=CC(=O)C(C)(S)CCS
product: C=C[C@]1(O)S[C@]1(C)CCS
reaction energy: 33 ± 3 kJ/mol
barrier: 147 ± 3 kJ/mol

reactant: C=CC(=O)C(C)(S)CCS
product: C=C[C@]1(O)SCC[C@]1(C)S
reaction energy: -27 ± 3 kJ/mol
barrier: 178 ± 3 kJ/mol

reactant: C=CC(=O)C(C)(S)CCS
product: C=C.CC1(CCS)SC1=O
reaction energy: 107 ± 3 kJ/mol
barrier: 259 ± 3 kJ/mol

reactant: C=CC(=O)C(C)(S)CCS
product: C[C@H]1S[C@](C)(CCS)C1=O
reaction energy: -35 ± 3 kJ/mol
barrier: 260 ± 3 kJ/mol

reactant: C=CC(=O)C(C)(S)CCS
product: C=C(S)CCS.CC=C=O
reaction energy: 114 ± 3 kJ/mol
barrier: 279 ± 3 kJ/mol

reactant: C=CC(=O)C(C)(S)CCS
product: C=CC=O.CC(=S)CCS
reaction energy: 96 ± 3 kJ/mol
barrier: 319 ± 3 kJ/mol

reactant: C=CC(=O)C(C)(S)CCS
product: C=CC(=O)C(C)=S.CCS
reaction energy: 86 ± 3 kJ/mol
barrier: 322 ± 3 kJ/mol

---

reactant: C[C@]1(C(N)=O)C[C@]1(C)P
product: C[C@]1(C(=N)O)C[C@]1(C)P
reaction energy: 49 ± 3 kJ/mol
barrier: 193 ± 3 kJ/mol

reactant: C[C@]1(C(N)=O)C[C@]1(C)P
product: CC(=P)C/C(C)=C(\N)O
reaction energy: 69 ± 3 kJ/mol
barrier: 245 ± 3 kJ/mol

reactant: C[C@]1(C(N)=O)C[C@]1(C)P
product: CC(C)(P)C1(C)OC1=N
reaction energy: 121 ± 3 kJ/mol
barrier: 279 ± 3 kJ/mol

reactant: C[C@]1(C(N)=O)C[C@]1(C)P
product: C[C@@H]1PC[C@]1(C)C(N)=O
reaction energy: -41 ± 3 kJ/mol
barrier: 443 ± 3 kJ/mol

---

reactant: F[C@H]1N2C[C@@]12Cl.OCC#CC=S
product: OCC=C=CS[C@@H]1N2[C@H](F)[C@]12Cl
reaction energy: -91 ± 4 kJ/mol
barrier: 227 ± 4 kJ/mol

---

reactant: CC#CCOC(=O)/C=C/CN
product: C=C=C(C)OC(=O)/C=C/CN
reaction energy: 10 ± 3 kJ/mol
barrier: 207 ± 3 kJ/mol

reactant: CC#CCOC(=O)/C=C/CN
product: CC#CCOC(=O)/C=[C-]/C[NH3+]
reaction energy: 286 ± 3 kJ/mol
barrier: 293 ± 3 kJ/mol

reactant: CC#CCOC(=O)/C=C/CN
product: CC#CCOC(O)=C=CCN
reaction energy: 183 ± 3 kJ/mol
barrier: 327 ± 3 kJ/mol

reactant: CC#CCOC(=O)/C=C/CN
product: CC1=C2COC(=CC1CN)O2
reaction energy: 232 ± 3 kJ/mol
barrier: 343 ± 4 kJ/mol

reactant: CC#CCOC(=O)/C=C/CN
product: CC#CCO.NCC=C=C=O
reaction energy: 222 ± 3 kJ/mol
barrier: 349 ± 3 kJ/mol

---

reactant: O[C@H]1CSSC[C@@]1(O)S
product: O.OC1CSSCC1=S
reaction energy: 38 ± 3 kJ/mol
barrier: 168 ± 3 kJ/mol

reactant: O[C@H]1CSSC[C@@]1(O)S
product: O=C1CSSCC1O.S
reaction energy: 48 ± 3 kJ/mol
barrier: 187 ± 3 kJ/mol

reactant: O[C@H]1CSSC[C@@]1(O)S
product: OC1=CSSCC1O.S
reaction energy: 81 ± 3 kJ/mol
barrier: 261 ± 3 kJ/mol

reactant: O[C@H]1CSSC[C@@]1(O)S
product: O.OC1CSSC=C1S
reaction energy: 64 ± 3 kJ/mol
barrier: 297 ± 3 kJ/mol

reactant: O[C@H]1CSSC[C@@]1(O)S
product: O[C@@H](CS)[C@](O)(S)C=S
reaction energy: 89 ± 3 kJ/mol
barrier: 315 ± 3 kJ/mol

reactant: O[C@H]1CSSC[C@@]1(O)S
product: O.OC1(S)C=CSSC1
reaction energy: 64 ± 3 kJ/mol
barrier: 326 ± 3 kJ/mol

---

reactant: C/C=C\C1CCS1
product: C=C/C=C/CCS
reaction energy: -1 ± 2 kJ/mol
barrier: 190 ± 2 kJ/mol

reactant: C/C=C\C1CCS1
product: C=C/C=C\C.C=S
reaction energy: 113 ± 2 kJ/mol
barrier: 192 ± 9 kJ/mol

reactant: C/C=C\C1CCS1
product: C=C/C=C\CCS
reaction energy: 0 ± 2 kJ/mol
barrier: 197 ± 2 kJ/mol

reactant: C/C=C\C1CCS1
product: C=C/C=C/SCC
reaction energy: -4 ± 2 kJ/mol
barrier: 288 ± 2 kJ/mol